Lowest calculated barriers found (gas phase, electronic energies; relative to separate molecules; products apart, ions in contact; closed-shell steps only; from a machine-learned potential)

# C/C(C=S)=C\O.CCN1C=C1C

| product | barrier (eV) | reaction energy (eV) | kind |
|---|---|---|---|
| C/C(C=S)=C\[O-].CC[N+]1=C(C)C1 | 0.56 ± 0.04 | -0.63 ± 0.04 | hydrogen transfer between molecules |
| C/C(=C/[S-])CO.C=C1C=[N+]1CC | 1.99 ± 0.09 | 1.19 ± 0.10 | hydrogen transfer between molecules |


# COC(=O)[SiH2]Cl

| product | barrier (eV) | reaction energy (eV) | kind |
|---|---|---|---|
| CO[SiH2]Cl.[C-]#[O+] | 1.26 ± 0.02 | -0.70 ± 0.02 | loss of carbon monoxide |
| CO/C(O)=[SiH]\Cl | 2.60 ± 0.02 | 1.65 ± 0.02 | [1,3] hydrogen shift |
| CO.O=C=[SiH]Cl | 2.95 ± 0.02 | 1.93 ± 0.02 | loss of methanol |


# Oc1ccncn1

| product | barrier (eV) | reaction energy (eV) | kind |
|---|---|---|---|
| O=c1ccnc[nH]1 | 1.65 ± 0.02 | -0.03 ± 0.02 | [1,3] hydrogen shift |
| O=C1CC=NC=N1 | 3.29 ± 0.02 | 1.11 ± 0.02 | hydrogen shift |
| Oc1cc[nH+][c-]n1 | 4.19 ± 0.02 | 1.97 ± 0.02 | [1,2] hydrogen shift |
| O=c1cc[nH]cn1 | 4.68 ± 0.02 | 0.36 ± 0.02 | [1,5] hydrogen shift |


# N=C(O)OC=S.N[P-]C1(F)C=[O+]1

| product | barrier (eV) | reaction energy (eV) | kind |
|---|---|---|---|
| NP1[C@@H](NC(=O)OC=S)[C@@]1(O)F | 0.16 ± 0.04 | -4.10 ± 0.04 |  |
| NP(F)C(=O)CNC(=O)OC=S | 0.56 ± 0.04 | -5.88 ± 0.04 |  |


# CP(C)c1ncccn1

| product | barrier (eV) | reaction energy (eV) | kind |
|---|---|---|---|
| CP1CC12N=CC=CN2 | 2.89 ± 0.09 | 1.34 ± 0.03 |  |
| CP1CC12N=CCC=N2 | 3.21 ± 0.03 | 1.34 ± 0.03 |  |
| C=[P+](C)C1=NCC=C[N-]1 | 4.14 ± 0.03 | 3.17 ± 0.03 | [1,5] hydrogen shift |


# CC(O)(Cl)NN.O=C(Cl)SC=S

| product | barrier (eV) | reaction energy (eV) | kind |
|---|---|---|---|
| CC(O)(Cl)N(N)C(=O)SC=S.Cl | 1.07 ± 0.04 | -0.39 ± 0.04 |  |
| C[C@@](O)(Cl)N(N)[C@](O)(Cl)SC=S | 1.91 ± 0.04 | 0.12 ± 0.04 | addition |
| CC(Cl)(NN)OC=S.O=C(S)Cl | 2.25 ± 0.04 | 0.48 ± 0.04 |  |


# CS(=O)(=O)C/C=C(\[O-])F

| product | barrier (eV) | reaction energy (eV) | kind |
|---|---|---|---|
| CS(=O)(=O)CC#C[O-].F | 1.55 ± 0.03 | 0.88 ± 0.03 | loss of hydrogen fluoride |


# COC(=O)c1nccc(N)n1

| product | barrier (eV) | reaction energy (eV) | kind |
|---|---|---|---|
| COC(=O)c1nccc(=N)[nH]1 | 2.12 ± 0.03 | 0.37 ± 0.03 | [1,3] hydrogen shift |
| COC(=O)C1=NC(=N)CC=N1 | 3.55 ± 0.03 | 1.35 ± 0.03 | hydrogen shift |
| C=O.Nc1ccnc([C]O)n1 | 4.51 ± 0.03 | 3.47 ± 0.03 | loss of formaldehyde |